Addition, calculated barrier and reaction energy (electronic energies, gas phase; relative to separate molecules; closed-shell steps only; from a machine-learned potential)

barrier, reaction energy in kcal/mol
Cc1csc(N)c1.O=CCC1=NC1>>CC1=CSC(=N)[C@H]1[C@H](O)CC1=NC1  26.9 ± 0.9  -10.8 ± 0.9
C/N=C\C(=O)F.CC1(S)SC1=S>>C=N[C@H](C(=O)F)[C@@]1(S)S[C@]1(C)S  32.7 ± 0.8  -20.5 ± 0.8
C#COCCS.CCNCS>>C=C(CCNCS)OCCS  76.0 ± 0.8  -46.4 ± 0.8
CPC(C)O.OCN=C=S>>CC(O)P(C)N(C=S)CO  50.1 ± 2.1  -30.4 ± 0.7
C/C(N)=N/O.CC1=CCB1O>>C/C(N)=N/O[C@H]1CB(O)[C@@H]1C  47.6 ± 0.8  -16.0 ± 0.8
C/C=C1/NS1.Cc1ccc(O)o1>>CC1=C[C@H]([C@@H](C)[C-]2[NH2+]S2)C(=O)O1  25.4 ± 0.8  2.6 ± 0.8